Computed reactions, easiest found (gas phase, electronic energies; reactants and products apart; closed-shell steps only)

Reactions of C=C1COC1Cl.FC1=C(S)CC1

| product | barrier (kcal/mol) | reaction energy (kcal/mol) |
|---|---|---|
| C[C@@]1([C@]2(F)CCC2=S)CO[C@H]1Cl | 22.2 ± 0.9 | -36.1 ± 0.8 |
| F[C@@]1(C[C@@H]2CO[C@H]2Cl)CCC1=S | 24.4 ± 0.9 | -35.2 ± 0.8 |
| F[C@@]1(C[C@@H]2CO[C@H]2Cl)CC=C1S | 28.4 ± 0.8 | -31.8 ± 0.8 |
| C[C@@]1([C@]2(F)CC=C2S)CO[C@H]1Cl | 31.4 ± 0.8 | -33.3 ± 0.8 |
| FC1=CC[C@@]1(S)C[C@@H]1CO[C@@H]1Cl | 34.1 ± 0.8 | -26.9 ± 0.8 |


Reactions of CO/C(=N/N)C(O)C#N

| product | barrier (kcal/mol) | reaction energy (kcal/mol) |
|---|---|---|
| CO/C(=C\C#N)N=N.O | 54.7 ± 0.7 | 19.8 ± 0.6 |
| COC1=NNC(=N)C1O | 61.8 ± 0.7 | -6.9 ± 0.6 |
| CO/C=N/N.N#CC=O | 72.6 ± 0.6 | 25.4 ± 0.6 |
| CO[C@@]1(N=N)C(=N)[C@H]1O | 76.4 ± 0.6 | 55.2 ± 0.6 |


Reactions of N=C(NO)C(O)Br

| product | barrier (kcal/mol) | reaction energy (kcal/mol) |
|---|---|---|
| Br.N=C(C=O)NO | 42.7 ± 0.6 | 15.1 ± 0.5 |
| N/C(=N/O)C(O)Br | 49.4 ± 0.5 | -3.2 ± 0.5 |
| N=C=NO.OCBr | 99.2 ± 0.5 | 34.2 ± 0.5 |


Reactions of C[BH-](C)[O+](C)CCC(C)=O

| product | barrier (kcal/mol) | reaction energy (kcal/mol) |
|---|---|---|
| C.CB(C)OCCC(C)=O | 62.0 ± 0.8 | -45.8 ± 0.7 |


Reactions of C#CN1CC1=C.N[C]C1=CC1

| product | barrier (kcal/mol) | reaction energy (kcal/mol) |
|---|---|---|
| C#CN=C1CC(N)(C2=CC2)C1 | 11.2 ± 0.8 | -81.1 ± 0.8 |


Reactions of SPC1=CC1

| product | barrier (kcal/mol) | reaction energy (kcal/mol) |
|---|---|---|
| CC=C=[PH]=S | 37.9 ± 0.3 | -13.5 ± 0.3 |
| S=[PH]=C1CC1 | 39.6 ± 0.3 | -10.3 ± 0.3 |
| C1CC12PS2 | 51.8 ± 2.0 | -21.2 ± 0.4 |
| CC=C=PS | 60.0 ± 0.5 | -26.1 ± 0.3 |
| SP=C1C=C1.[H][H] | 61.2 ± 0.4 | 33.0 ± 0.3 |
| S=PC1=CC1.[H][H] | 64.2 ± 0.4 | 24.6 ± 0.3 |
| P=C1C=C1.S | 64.8 ± 2.0 | 32.3 ± 0.3 |


Reactions of CCNC(C=O)C(C)(C)CC

| product | barrier (kcal/mol) | reaction energy (kcal/mol) |
|---|---|---|
| CC=C(C)C.CCN/C=C\O | 54.7 ± 0.8 | 26.3 ± 0.8 |
| CCN/C(=C/O)C(C)(C)CC | 76.8 ± 0.8 | 9.2 ± 0.8 |


Reactions of NN1NC1=C=O.O=C=C=CCl

| product | barrier (kcal/mol) | reaction energy (kcal/mol) |
|---|---|---|
| NN1NC12C(=O)C(=CCl)C2=O | 0.9 ± 0.8 | -62.5 ± 0.8 |